Computed reactions, easiest found (electronic energies, gas phase; products apart; from a machine-learned potential)

{"reactant": "C=C(OC)/C(=C\\N)CSNC", "reactions_kcal_mol": [{"product": "CNSC/C(C=N)=C(/C)OC", "barrier": 29.3, "reaction_energy": 0.6, "error": 0.8, "type": "[1,5] hydrogen shift"}, {"product": "C=C=C(C=N)CSNC.CO", "barrier": 50.5, "reaction_energy": 34.4, "error": 0.8, "type": "loss of methanol"}]}

{"reactant": "C/C=C(\\CBr)C(C)=C=N", "reactions_kcal_mol": [{"product": "CC1=C(CBr)C(C)C1=N", "barrier": 33.8, "reaction_energy": -4.9, "error": 0.6, "type": "ring closure (ring of 4)"}, {"product": "CC/C(CBr)=C(/C)C#N", "barrier": 40.1, "reaction_energy": -24.3, "error": 0.6, "type": "[1,5] hydrogen shift"}, {"product": "Br.C=CC(=C)C(C)=C=N", "barrier": 44.5, "reaction_energy": 22.3, "error": 0.7, "type": "loss of hydrogen bromide"}, {"product": "C=C/C(CBr)=C(/C)[C]N", "barrier": 58.8, "reaction_energy": 28.2, "error": 0.6, "type": "[1,6] hydrogen shift"}, {"product": "C/C=C(\\CBr)C1(C)C=N1", "barrier": 64.7, "reaction_energy": 17.2, "error": 0.6}, {"product": "Br.C=C(C#N)C(=C)CC", "barrier": 68.5, "reaction_energy": -3.9, "error": 0.7, "type": "loss of hydrogen bromide"}]}

{"reactant": "CNC(=C=C=C=O)C#N", "reactions_kcal_mol": [{"product": "C/N=C(\\C#N)C1=CC1=O", "barrier": 49.1, "reaction_energy": 1.0, "error": 2.1}, {"product": "C/N=C(\\C#N)C#CC=O", "barrier": 49.6, "reaction_energy": -4.3, "error": 0.6, "type": "[1,5] hydrogen shift"}, {"product": "C/N=C(\\C#N)C=C=C=O", "barrier": 52.6, "reaction_energy": -11.6, "error": 2.1, "type": "[1,3] hydrogen shift"}]}

{"reactant": "CC[C@@](C)(N)[C@@H](F)C(=O)F", "reactions_kcal_mol": [{"product": "CCC(C)=N.O/C(F)=C/F", "barrier": 47.0, "reaction_energy": 45.6, "error": 0.7}, {"product": "CC[C@@]1(C)N[C@](O)(F)[C@@H]1F", "barrier": 52.3, "reaction_energy": 15.7, "error": 0.7}, {"product": "CCC(C)(N)C(F)=C=O.F", "barrier": 67.6, "reaction_energy": 40.2, "error": 0.7, "type": "loss of hydrogen fluoride"}, {"product": "C[C@@]1(N)CCC(=O)[C@@H]1F.F", "barrier": 71.0, "reaction_energy": 6.9, "error": 0.7, "type": "loss of hydrogen fluoride"}, {"product": "C/C=C(\\C)C(F)C(=O)F.N", "barrier": 74.2, "reaction_energy": 16.5, "error": 0.7, "type": "loss of ammonia"}, {"product": "C/C=C(/C)C(F)C(=O)F.N", "barrier": 76.4, "reaction_energy": 16.0, "error": 0.7, "type": "loss of ammonia"}]}